Computed reactions and barriers (gas phase, electronic energies; relative to separate molecules; closed-shell steps only; machine-learned potential)

C(C=[CH2:4])=[CH2:3].CC(C)C[N:1]=[C:2]=S → CC(C)C[N:1]1[C:2](=S)[CH2:4]C=C[CH2:3]1 ([4+2] cycloaddition): formed N1-C3, C2-C4; activation energy 1.48 ± 0.03 eV   ΔE -1.27 ± 0.03 eV

C=[CH:4]C=[CH2:3].CC(C)CN=[C:1]=[S:2] → C=[C:4]=C[CH2:3][S:2]/[CH:1]=N/CC(C)C (addition): broken C4-H5; formed C1-H5, S2-C3; activation energy 2.42 ± 0.03 eV   ΔE 0.56 ± 0.03 eV

C(C=[CH2:3])=[CH2:2].CC(CN=C=S)[CH3:1] → CC(CN=C=S)[CH2:1][CH2:2]/C=C\[CH3:3] (addition): broken C1-H4; formed C1-C2, H4-C3; activation energy 2.54 ± 0.09 eV   ΔE -0.89 ± 0.03 eV


CO/C=C\[CH:4]=[CH2:3].S=C=NC[CH2:1]C#[N:2] → CO/C=C\[CH:4]([N:2]=C=[CH:1]CN=C=S)[CH3:3] (addition): broken C1-H5; formed N2-C4, H5-C3; activation energy 1.75 ± 0.04 eV   ΔE 0.30 ± 0.04 eV


CO/[CH:4]=C\C=[CH2:3].FCN=[C:1]=[S:2] → CO[CH:4]1C=C[CH2:3]/[C:1](=N\CF)[S:2]1 ([4+2] cycloaddition): formed C1-C3, S2-C4; activation energy 1.18 ± 0.03 eV   ΔE -0.82 ± 0.03 eV

CO/C=[CH:4]\C=[CH2:3].FCN=[C:1]=[S:2] → COC=[C:4]=C[CH2:3]/[C:1](=N\CF)[SH:2] (addition): broken C4-H5; formed C1-C3, S2-H5; activation energy 1.79 ± 0.03 eV   ΔE 0.52 ± 0.03 eV

CO/C=C\[CH:4]=[CH2:3].F[CH2:1]N=[C:2]=S → CO/C=C\[CH:4]([C:2](=S)/N=[CH:1]\F)[CH3:3] (addition): broken C1-H5; formed C2-C4, H5-C3; activation energy 1.94 ± 0.09 eV   ΔE -0.55 ± 0.03 eV

C=[CH:3]/C=[CH:4]\OC.FC[N:1]=[C:2]=S → C=[C:3]=C[CH:4](OC)[C:2](=S)[NH:1]CF (addition): broken C3-H5; formed N1-H5, C2-C4; activation energy 2.16 ± 0.03 eV   ΔE -0.18 ± 0.03 eV


CO/C=[CH:4]\C=[CH2:3].FC(F)CN=[C:1]=[S:2] → COC=[C:4]=C[CH2:3]/[C:1](=N\CC(F)F)[SH:2] (addition): broken C4-H5; formed C1-C3, S2-H5; activation energy 1.90 ± 0.04 eV   ΔE 0.40 ± 0.04 eV


CO/[CH:4]=C/C=[CH2:3].C[C:1](CN=C=S)=[O:2] → CO[C@@H:4]1C=C[CH2:3][C@@:1](C)(CN=C=S)[O:2]1 ([4+2] cycloaddition): formed C1-C3, O2-C4; activation energy 0.75 ± 0.04 eV   ΔE -1.17 ± 0.04 eV


CO/[CH:4]=C/C=[CH2:3].C[N:1]=[C:2]=S → CO[CH:4]1C=C[CH2:3][C:2](=S)[N:1]1C ([4+2] cycloaddition): formed N1-C4, C2-C3; activation energy 1.22 ± 0.03 eV   ΔE -1.22 ± 0.03 eV

CO/C=C/[CH:4]=[CH2:3].S=[C:2]=N[CH3:1] → CO/C=C/[CH2:4][CH2:3][C:2](=S)N=[CH2:1] (addition): broken C1-H5; formed C2-C3, H5-C4; activation energy 1.84 ± 0.03 eV   ΔE -0.16 ± 0.03 eV

CO/C=C/[CH:4]=[CH2:3].S=[C:2]=N[CH3:1] → CO/C=C/[CH:4]([C:2](=S)N=[CH2:1])[CH3:3] (addition): broken C1-H5; formed C2-C4, H5-C3; activation energy 1.97 ± 0.03 eV   ΔE -0.18 ± 0.03 eV


CO/[CH:4]=C\C=[CH2:3].C[N:1]=[C:2]=S → CO[CH:4]1C=C[CH2:3][N:1](C)[C:2]1=S ([4+2] cycloaddition): formed N1-C3, C2-C4; activation energy 1.53 ± 0.03 eV   ΔE -1.11 ± 0.03 eV


COC(C=[CH2:3])=[CH2:2].S=C=NC[CH:1]1CC1 → CO/C(=C/[CH3:3])[CH2:2][C:1]1(CN=C=S)CC1 (addition): broken C1-H4; formed C1-C2, H4-C3; activation energy 2.53 ± 0.04 eV   ΔE -0.93 ± 0.04 eV


COC(C=[CH2:4])=[CH2:3].OCC[N:1]=[C:2]=S → COC1=C[CH2:4][C:2](=S)[N:1](CCO)[CH2:3]1 ([4+2] cycloaddition): formed N1-C3, C2-C4; activation energy 1.62 ± 0.09 eV   ΔE -1.24 ± 0.04 eV

COC(C=[CH2:3])=[CH2:2].S=C=NCC[OH:1] → CO/C(=C/[CH2:3][O:1]CCN=C=S)[CH3:2] (addition): broken O1-H4; formed O1-C3, H4-C2; activation energy 1.88 ± 0.04 eV   ΔE -0.42 ± 0.04 eV

COC(C=[CH2:3])=[CH2:2].S=C=NCC[OH:1] → CO/C(=C/[CH3:3])[CH2:2][O:1]CCN=C=S (addition): broken O1-H4; formed O1-C2, H4-C3; activation energy 2.50 ± 0.04 eV   ΔE -0.47 ± 0.04 eV

C=CC(=[CH2:3])[O:4][CH3:5].OCC[N:1]=C=[S:2] → C=CC([CH2:3][S:2][C][N:1](CCO)[CH3:5])=[O:4] (two become one): broken O4-C5; formed N1-C5, S2-C3; activation energy 2.72 ± 0.04 eV   ΔE 0.51 ± 0.04 eV


COC(C=[CH2:3])=[CH2:2].S=C=NCS[CH3:1] → CO/C(=C/[CH2:3][CH2:1]SCN=C=S)[CH3:2] (addition): broken C1-H4; formed C1-C3, H4-C2; activation energy 2.34 ± 0.09 eV   ΔE -0.94 ± 0.04 eV


C=C[C:5](OC)=[CH2:4].C[O:3][CH2:1]N=[C:2]=S → C=C[C:5](OC)([C:2](=S)N=[CH2:1])[CH2:4][O:3]C (two become one): broken C1-O3; formed C2-C5, O3-C4; activation energy 2.92 ± 0.04 eV   ΔE 0.32 ± 0.04 eV


COC(C=[CH2:4])=[CH2:3].C[C:1](CN=C=S)=[CH2:2] → COC1=C[CH2:4][C:1](C)(CN=C=S)[CH2:2][CH2:3]1 ([4+2] cycloaddition): formed C1-C4, C2-C3; activation energy 1.25 ± 0.04 eV   ΔE -1.93 ± 0.04 eV